Calculated reactions (electronic energies, gas phase; closed-shell steps only; machine-learned potential)

From CCC1=CCC=C=N1

| product | barrier (kcal/mol) |
|---|---|
| CCC1=N[C]C=CC1 | 49.8 ± 0.6 |
| CCC1=N[C]CC=C1 | 51.3 ± 2.1 |
| CCc1ccccn1 | 56.6 ± 0.6 |
| CCC1=NC#CCC1 | 60.5 ± 0.6 |

From C=C=C(O)C(O)S

| product | barrier (kcal/mol) |
|---|---|
| C=C[C@]1(O)S[C@@H]1O | 28.3 ± 0.5 |
| C=C=C(O)C=S.O | 40.5 ± 0.5 |
| C=C=C(O)C=O.S | 45.1 ± 0.5 |
| C#C/C(O)=C/O.S | 49.5 ± 0.5 |

From O=NC(=S)C1NCC1=O

| product | barrier (kcal/mol) |
|---|---|
| O=NC(=S)[C@H]1N2C[C@]12O | 76.2 ± 2.1 |

From CCC1(Cl)CC=NO1

| product | barrier (kcal/mol) |
|---|---|
| CCc1ccno1.Cl | 33.4 ± 0.6 |
| CC1(CCl)CC=NO1 | 70.6 ± 0.6 |
| C/C=C(\Cl)C/C=N\O | 70.9 ± 0.6 |
| C/C=C(/Cl)C/C=N\O | 72.1 ± 0.6 |

From CC(N=O)SC#CO

| product | barrier (kcal/mol) |
|---|---|
| CC1[S+]=C=C(O)N1[O-] | 22.3 ± 0.6 |
| CC(N[O-])[S+]=C=C=O | 32.1 ± 2.1 |
| C=CN=O.OC=C=S | 42.1 ± 0.6 |
| CC(N=O)[S+]=C=C[O-] | 58.1 ± 0.6 |

From CC1=C[C@H](C)[C@@H]2C[C@H]12

| product | barrier (kcal/mol) |
|---|---|
| CC1=CC[C@H]2[C@@H](C)[C@@H]12 | 46.8 ± 2.0 |
| CC1=CCCC(C)=C1 | 54.6 ± 0.3 |
| CC1=CCC=C(C)C1 | 56.2 ± 0.3 |
| CC1=CC(C)C(C)=C1 | 60.8 ± 2.1 |
| C=C1CC(C)=CC1C | 62.1 ± 2.1 |
| CC1=CC=CC(C)C1 | 66.8 ± 0.4 |

From C=NNC(O)CC

| product | barrier (kcal/mol) |
|---|---|
| C=NN.CCC=O | 50.0 ± 0.5 |
| C=N/N=C/CC.O | 56.3 ± 0.5 |
| C#N.CCC(N)O | 63.0 ± 0.5 |
| C/C=C\O.CN=N | 63.7 ± 0.5 |
| C=NN/C=C/C.O | 64.1 ± 0.5 |
| C=N/N=C\O.CC | 92.7 ± 0.5 |
| C=N/N=C/O.CC | 96.5 ± 0.5 |

From C=CO[C@](C)(F)O[C@H](C)F

| product | barrier (kcal/mol) |
|---|---|
| C=C(F)OC(C)F.CC=O | 62.2 ± 0.7 |